Isomers by computed energy, kcal/mol (gas phase, no zero-point energy; best shapes found)

CC(NO)NC(=N)C#N  0.0
CC(/N=C\[C]N=N)NO  66.0 ± 0.6
CC(N=C=C=NN)NO  68.7 ± 0.7
CC(NO)NC#CN=N  72.4 ± 0.6
CC(N[O-])[NH+]=C=CN=N  99.7 ± 2.1

C=C/C=C(\C=C=O)CC  0.0
CCC(=C=C=O)C1CC1  21.1 ± 0.4
C/C=C(\C#CO)C1CC1  39.2 ± 0.4

C/C=C/OC(O)C=O  0.0
O=CC(O)OC1CC1  8.7 ± 0.3
O/C=C(/O)OC1CC1  19.0 ± 0.3

C/C=C1\CC(=O)C(C)(F)O1  0.0
C=C[C@]1(C)O[C@@](C)(F)C1=O  18.9 ± 0.7
C=C[C@]1(C)O[C@](C)(F)C1=O  19.2 ± 0.7
C=CC(=C)OC(C)(F)C=O  25.0 ± 0.7
CC(F)(C=O)OC1=CCC1  33.4 ± 0.7
C[C@]1(F)OC2=CCO[C@H]1C2  45.6 ± 0.7
C[C@]1(F)OC2=CCO[C@@H]1C2  46.3 ± 0.7
C[C@]1(F)OC2=CC[C@@H]1OC2  57.0 ± 0.7

C1=CC2N=C2N=C1  0.0
N#CN1[C@H]2C=C[C@H]21  20.7 ± 0.5
C1=N[C@@H]2C=C[C@@H]2N=1  39.4 ± 0.5

C[C@@H]1CNC(C)(C)C(=S)[C@H]1C  0.0
C=C1[C@H](S)C(C)(C)NC[C@H]1C  3.3 ± 0.8
CC1(C)NC[C@H]2C[C@@]2(C)[C@@H]1S  14.5 ± 0.8
C=C(C=S)C(C)CNC(C)C  22.0 ± 0.8
C=NC(C)(C)C(S)/C(C)=C\C  24.3 ± 0.8
C=C([CH-][SH2+])C(C)CN=C(C)C  72.6 ± 0.8

C/C=C\C/C(F)=N/ON  0.0
C=C[C@H]1C[C@H](F)N1ON  14.9 ± 0.6
C=C[C@H]1C[C@@]1(F)NON  19.4 ± 0.6

CC(=O)[C@H](F)[C@@H](C)Cl  0.0
C=C[C@@H](F)[C@](C)(O)Cl  10.8 ± 0.6
C[C@H]1O[C@](C)(Cl)[C@@H]1F  16.4 ± 0.6
C[C@H](F)[C@@H]1O[C@]1(C)Cl  21.0 ± 0.6

O=C1C[C@H](Cl)C[C@@]1(O)F  0.0
O=C1[C@H](Cl)CC[C@@]1(O)F  2.8 ± 0.6
O=C1[C@@H](F)CC[C@]1(O)Cl  8.2 ± 0.6
O[C@]12O[C@@]1(F)CC[C@H]2Cl  22.6 ± 0.6

C=CC(C=C)=NC  0.0
C=C1CC=C1NC  6.4 ± 0.5
C=C=C(C=C)NC  14.2 ± 0.5
C=C1/C(=N\C)C1C  26.7 ± 0.5